Calculated reaction path (gas phase, electronic energies; from a machine-learned potential, ±0.04 eV)

Fc1ccc(/C=C/CCl)cc1.[F-] → C=C=Cc1ccc(F)cc1.F.[Cl-] (loss of chloride)

Start (Å)
C -0.3 -0.9 -0.8
C 0.3 -2.0 -0.2
C 0.3 -3.4 -0.7
Cl -0.7 -3.7 -2.2
C -0.3 0.4 -0.2
C 0.5 0.8 0.9
C 0.5 2.1 1.4
C -0.2 3.0 0.7
F -0.2 4.3 1.1
C -1.0 2.7 -0.4
C -1.0 1.4 -0.9
H -0.9 -1.1 -1.7
H 0.9 -1.9 0.7
H 1.3 -3.7 -1.0
H -0.1 -4.1 0.0
H 1.1 -0.0 1.4
H 1.1 2.3 2.2
H -1.6 3.5 -0.9
H -1.6 1.2 -1.8
F 1.9 -1.5 2.0

Saddle point (Å), 0.45 eV above the start
C -0.3 -0.9 -0.8
C 0.2 -2.0 -0.2
C 0.3 -3.3 -0.6
Cl -0.8 -3.9 -2.5
C -0.3 0.5 -0.3
C 0.5 0.8 0.8
C 0.6 2.2 1.3
C -0.2 3.1 0.6
F -0.2 4.4 1.1
C -1.0 2.8 -0.5
C -1.0 1.5 -0.9
H -0.9 -1.0 -1.7
H 1.2 -2.1 1.3
H 1.2 -3.7 -1.0
H -0.3 -4.0 0.0
H 1.1 0.1 1.3
H 1.2 2.4 2.1
H -1.6 3.6 -0.9
H -1.6 1.2 -1.7
F 1.7 -2.1 2.1

Product (Å), -0.15 eV from the start
C -0.3 -1.2 -0.8
C 0.3 -2.2 -0.3
C 1.0 -3.2 0.2
Cl -2.3 -1.0 -3.6
C -0.3 0.2 -0.4
C 0.4 0.7 0.8
C 0.3 2.0 1.2
C -0.5 2.9 0.4
F -0.6 4.2 0.8
C -1.2 2.5 -0.7
C -1.1 1.1 -1.1
H -0.9 -1.4 -1.8
H 1.8 -2.1 1.7
H 2.0 -3.5 -0.1
H 0.5 -3.9 0.9
H 1.0 -0.0 1.3
H 0.8 2.4 2.0
H -1.8 3.2 -1.3
H -1.6 0.8 -2.0
F 2.2 -1.8 2.5

Bond lengths, start to saddle to product (Å; atoms in order): C2–H13 1.12, 1.77, 2.46; C3–Cl4 1.81, 2.24, 5.45; H13–F20 1.68, 0.97, 0.93


Nc1ccc(/C=C/CCl)cc1.[F-] → F.Nc1ccc([CH-]/C=C\Cl)cc1 (hydrogen transfer between molecules)

Start (Å)
C -1.0 0.3 -1.3
C -1.2 -0.8 -2.0
C -2.1 -1.0 -3.2
Cl -2.9 0.5 -3.7
C -0.1 0.4 -0.1
C 0.0 1.6 0.5
C 0.8 1.8 1.7
C 1.5 0.7 2.2
N 2.4 0.8 3.3
C 1.3 -0.5 1.6
C 0.5 -0.7 0.4
H -1.5 1.2 -1.6
H -0.8 -1.8 -1.6
H -1.5 -1.3 -4.0
H -2.9 -1.7 -3.0
H -0.5 2.5 0.1
H 0.9 2.8 2.1
H 2.5 -0.0 3.8
H 2.1 1.6 3.9
H 1.9 -1.4 2.0
H 0.4 -1.7 -0.0
F -0.0 -3.2 -1.0

Saddle point (Å), 0.32 eV above the start
C -0.9 0.3 -1.2
C -0.9 -0.8 -2.0
C -1.7 -1.1 -3.2
Cl -2.7 0.3 -3.7
C -0.0 0.4 -0.0
C 0.1 1.7 0.6
C 0.9 1.8 1.7
C 1.6 0.8 2.3
N 2.4 0.9 3.4
C 1.4 -0.5 1.7
C 0.6 -0.7 0.6
H -1.5 1.1 -1.4
H -0.2 -1.6 -1.8
H -1.2 -1.4 -4.0
H -2.5 -2.2 -2.9
H -0.3 2.5 0.1
H 1.1 2.8 2.1
H 2.5 0.1 4.0
H 2.1 1.7 4.0
H 1.9 -1.4 2.2
H 0.5 -1.7 0.2
F -3.1 -3.1 -2.6

Product (Å), 0.28 eV from the start
C -0.8 0.3 -1.2
C -0.9 -0.8 -2.1
C -1.7 -1.1 -3.2
Cl -2.7 0.3 -3.8
C -0.0 0.4 -0.1
C 0.1 1.7 0.6
C 0.9 1.8 1.7
C 1.6 0.7 2.3
N 2.5 0.9 3.4
C 1.5 -0.5 1.6
C 0.7 -0.7 0.5
H -1.5 1.2 -1.5
H -0.2 -1.6 -1.9
H -1.3 -1.6 -4.0
H -2.8 -2.2 -2.6
H -0.4 2.5 0.2
H 1.0 2.8 2.2
H 2.5 0.1 3.9
H 2.1 1.7 4.0
H 2.0 -1.3 2.1
H 0.6 -1.6 0.1
F -3.4 -3.0 -2.3

Bond lengths, start to saddle to product (Å; atoms in order): C3–H15 1.09, 1.36, 1.67; H15–F22 3.78, 1.17, 1.00


C=CC(C)=C=C(C)OC → CO/C(C)=C1\CC=C1C (ring closure (ring of 4))

Start (Å)
C -2.3 -0.5 1.3
C -1.2 -1.3 1.3
C 0.1 -1.1 0.7
C 1.0 -2.2 0.7
C 0.4 0.1 0.1
C 0.6 1.3 -0.3
C 1.3 2.4 0.4
O 0.4 1.7 -1.6
C -0.3 0.7 -2.4
H -3.2 -0.8 1.8
H -2.2 0.4 0.8
H -1.3 -2.3 1.9
H 0.6 -3.1 0.2
H 1.3 -2.5 1.7
H 2.0 -2.0 0.1
H 2.2 2.6 -0.0
H 1.5 2.1 1.5
H 0.7 3.3 0.4
H -0.4 1.2 -3.4
H -1.2 0.4 -2.0
H 0.4 -0.2 -2.5

Saddle point (Å), 1.56 eV above the start
C -2.0 -0.9 0.5
C -1.0 -1.5 1.3
C 0.2 -1.2 0.8
C 1.5 -1.9 1.0
C -0.0 -0.1 0.0
C 0.4 1.1 -0.3
C 1.5 1.8 0.4
O -0.1 1.9 -1.3
C -1.1 1.3 -2.1
H -2.9 -0.5 0.8
H -2.0 -1.2 -0.6
H -1.3 -2.0 2.3
H 1.6 -2.8 0.4
H 1.6 -2.2 2.1
H 2.4 -1.3 0.8
H 2.3 2.1 -0.4
H 2.0 1.2 1.1
H 1.2 2.7 0.8
H -1.3 2.0 -2.9
H -2.0 1.1 -1.5
H -0.8 0.3 -2.5

Product (Å), -0.25 eV from the start
C -1.6 -0.9 0.1
C -1.0 -1.7 1.2
C 0.2 -1.1 1.1
C 1.5 -1.3 1.8
C -0.2 -0.2 0.1
C 0.4 0.8 -0.6
C 1.8 1.2 -0.4
O -0.2 1.6 -1.5
C -1.5 1.4 -1.9
H -2.4 -0.2 0.5
H -1.9 -1.4 -0.8
H -1.3 -2.5 1.8
H 2.3 -1.6 1.2
H 1.4 -2.1 2.6
H 1.8 -0.4 2.4
H 2.3 1.2 -1.3
H 2.3 0.6 0.3
H 1.8 2.3 -0.0
H -1.8 2.2 -2.6
H -2.2 1.6 -1.0
H -1.7 0.4 -2.3

Bond lengths, start to saddle to product (Å; atoms in order): C1–C5 2.97, 2.15, 1.54